Calculated start, saddle point and product (electronic energies, gas phase; ±4 kJ/mol)

O=C(CBr)OC(=O)Cc1ccco1 → O=C(O)Cc1ccco1.O=C=CBr

20
reactant, positions in Å
C 0.372 -0.955 -1.511
C -0.818 -0.037 -1.383
O -1.215 0.715 -2.228
O -1.421 -0.185 -0.173
C -2.503 0.672 0.117
O -3.593 0.230 0.238
C -2.024 2.079 0.344
C 1.244 -0.947 -0.311
C 1.646 -1.901 0.562
C 2.481 -1.241 1.522
C 2.514 0.061 1.156
O 1.765 0.263 0.036
Br -3.417 3.238 0.971
H 0.910 -0.651 -2.407
H -0.003 -1.967 -1.664
H -1.641 2.478 -0.591
H -1.229 2.066 1.083
H 1.377 -2.942 0.530
H 2.983 -1.679 2.365
H 3.002 0.929 1.557

20
transition state, 158 kJ/mol above the reactant
C 0.514 -0.547 -1.332
C -0.622 0.367 -0.949
O -1.220 0.971 -1.897
O -0.941 0.477 0.268
C -2.573 1.140 0.578
O -3.220 0.340 1.113
C -2.521 2.329 -0.156
C 1.357 -0.975 -0.194
C 1.488 -2.143 0.480
C 2.459 -1.905 1.507
C 2.835 -0.613 1.373
O 2.176 -0.026 0.336
Br -4.141 3.337 -0.103
H 1.098 -0.039 -2.098
H 0.062 -1.420 -1.803
H -1.985 1.642 -1.356
H -1.643 2.932 0.030
H 0.956 -3.056 0.277
H 2.821 -2.601 2.241
H 3.529 0.014 1.900

20
product, 98 kJ/mol relative to the reactant
C 0.621 -0.505 -1.318
C -0.507 0.351 -0.793
O -1.302 0.765 -1.794
O -0.694 0.633 0.362
C -3.440 1.262 0.753
O -3.762 0.205 1.093
C -3.122 2.463 0.306
C 1.555 -0.955 -0.263
C 1.739 -2.141 0.367
C 2.793 -1.933 1.314
C 3.162 -0.638 1.182
O 2.420 -0.024 0.221
Br -4.526 3.621 -0.185
H 1.141 0.064 -2.090
H 0.178 -1.369 -1.813
H -2.006 1.302 -1.397
H -2.126 2.850 0.422
H 1.190 -3.048 0.183
H 3.213 -2.650 1.996
H 3.900 -0.027 1.666

Bond lengths, start to saddle to product (Å; atoms in order): O4–C5 1.41, 1.79, 2.84; C7–H16 1.09, 1.48, 2.34; O3–H16 2.44, 1.15, 0.97